Lowest calculated barriers found (gas phase, no zero-point energy; reactants and products apart; closed-shell steps only; machine-learned potential)

{
  "reactant": "C[C@H]1CP2C=CCO[C@]12C",
  "reactions_kcal_mol": [
    {
      "product": "C=C/C=P/CC(C)C(C)=O",
      "barrier": 33.9,
      "reaction_energy": -1.4,
      "error": 0.7
    },
    {
      "product": "C=C(C)C1(C)OCCC=P1",
      "barrier": 56.5,
      "reaction_energy": 5.8,
      "error": 0.7
    },
    {
      "product": "CC(C)C1(C)OC=CC=P1",
      "barrier": 56.6,
      "reaction_energy": -4.2,
      "error": 2.1
    }
  ]
}
{
  "reactant": "CC1=C(F)C(C)(F)CN1Cl",
  "reactions_kcal_mol": [
    {
      "product": "CC1=NC[C@](C)(F)[C@@]1(F)Cl",
      "barrier": 31.2,
      "reaction_energy": -32.4,
      "error": 2.1,
      "type": "[1,3] shift of a group"
    },
    {
      "product": "CC1=NC[C@](C)(F)[C@]1(F)Cl",
      "barrier": 33.9,
      "reaction_energy": -32.2,
      "error": 2.1,
      "type": "[1,3] shift of a group"
    },
    {
      "product": "Cc1cn(Cl)c(C)c1F.F",
      "barrier": 43.3,
      "reaction_energy": 0.3,
      "error": 0.7,
      "type": "loss of hydrogen fluoride"
    },
    {
      "product": "C=NC(C)(Cl)/C(F)=C(/C)F",
      "barrier": 60.9,
      "reaction_energy": -3.8,
      "error": 0.7
    },
    {
      "product": "CC1=NCC(F)=C1F.CCl",
      "barrier": 71.8,
      "reaction_energy": -1.3,
      "error": 0.7,
      "type": "loss of chloromethane"
    }
  ]
}
{
  "reactant": "CCOC(C#CN)CC",
  "reactions_kcal_mol": [
    {
      "product": "CC=O.CCC=C=CN",
      "barrier": 46.9,
      "reaction_energy": 3.1,
      "error": 0.7,
      "type": "loss of acetaldehyde"
    },
    {
      "product": "CCC=C=C=N.CCO",
      "barrier": 58.7,
      "reaction_energy": 17.7,
      "error": 0.7,
      "type": "loss of ethanol"
    },
    {
      "product": "C/C=C/C#CN.CCO",
      "barrier": 69.3,
      "reaction_energy": 13.9,
      "error": 0.6,
      "type": "loss of ethanol"
    },
    {
      "product": "C=C.CCC(O)C#CN",
      "barrier": 72.4,
      "reaction_energy": 18.9,
      "error": 0.6,
      "type": "loss of ethylene"
    },
    {
      "product": "CCOC(C=C=N)CC",
      "barrier": 74.9,
      "reaction_energy": -12.8,
      "error": 0.6
    },
    {
      "product": "CCO[C@H]1/C(=C/N)[C@@H]1C",
      "barrier": 90.8,
      "reaction_energy": 1.9,
      "error": 0.7
    }
  ]
}
{
  "reactant": "C/C=C1\\C\\C1=C\\C(C)C",
  "reactions_kcal_mol": [
    {
      "product": "CCC1=C(C=C(C)C)C1",
      "barrier": 46.1,
      "reaction_energy": -1.5,
      "error": 0.4,
      "type": "[1,5] hydrogen shift"
    }
  ]
}
{
  "reactant": "C=C1NC(C)N1",
  "reactions_kcal_mol": [
    {
      "product": "C=C([NH-])/[NH+]=C/C",
      "barrier": 42.5,
      "reaction_energy": 27.2,
      "error": 0.4,
      "type": "ring opening"
    },
    {
      "product": "C=C([NH-])/[NH+]=C\\C",
      "barrier": 46.0,
      "reaction_energy": 29.2,
      "error": 0.5,
      "type": "ring opening"
    },
    {
      "product": "CC1=NC(C)N1",
      "barrier": 68.6,
      "reaction_energy": -9.5,
      "error": 0.4,
      "type": "[1,3] hydrogen shift"
    },
    {
      "product": "CC1=[NH+][C-](C)N1",
      "barrier": 74.0,
      "reaction_energy": 29.6,
      "error": 0.5,
      "type": "[1,4] hydrogen shift"
    },
    {
      "product": "C=C1[N-]C(C)[NH2+]1",
      "barrier": 77.4,
      "reaction_energy": 36.2,
      "error": 0.4,
      "type": "hydrogen shift"
    }
  ]
}
{
  "reactant": "COC(=S)CF.FC12[BH2-][S+]1C2",
  "reactions_kcal_mol": [
    {
      "product": "BOC.FCC(=S)C1(F)CS1",
      "barrier": 50.4,
      "reaction_energy": -17.0,
      "error": 0.8
    }
  ]
}
{
  "reactant": "C=CC(OC)C(=N)S",
  "reactions_kcal_mol": [
    {
      "product": "C=CC(OC)C(N)=S",
      "barrier": 28.2,
      "reaction_energy": -12.7,
      "error": 0.6,
      "type": "[1,3] hydrogen shift"
    },
    {
      "product": "C/C=C\\OC.N=C=S",
      "barrier": 40.7,
      "reaction_energy": 3.0,
      "error": 0.6
    },
    {
      "product": "C/C=C/OC.N=C=S",
      "barrier": 41.0,
      "reaction_energy": 1.7,
      "error": 0.6
    },
    {
      "product": "C/C=C/C(=N)S.C=O",
      "barrier": 49.3,
      "reaction_energy": 6.1,
      "error": 0.6,
      "type": "loss of formaldehyde"
    },
    {
      "product": "CO[C@H]1C(S)=N[C@@H]1C",
      "barrier": 87.6,
      "reaction_energy": 6.4,
      "error": 0.6
    }
  ]
}
{
  "reactant": "FC1CC2(COC2)O1",
  "reactions_kcal_mol": [
    {
      "product": "C=C1COC1.O=CF",
      "barrier": 56.8,
      "reaction_energy": 5.3,
      "error": 0.6,
      "type": "retro-[2+2] cycloaddition"
    },
    {
      "product": "C1=CC2(COC2)O1.F",
      "barrier": 61.6,
      "reaction_energy": 28.3,
      "error": 0.6,
      "type": "loss of hydrogen fluoride"
    },
    {
      "product": "F[C@H]1C[C@@]2(CO1)CO2",
      "barrier": 66.1,
      "reaction_energy": -15.7,
      "error": 0.6
    },
    {
      "product": "C=C1CC(F)O1.C=O",
      "barrier": 66.8,
      "reaction_energy": 8.4,
      "error": 2.1,
      "type": "retro-[2+2] cycloaddition"
    },
    {
      "product": "C=CF.O=C1COC1",
      "barrier": 67.0,
      "reaction_energy": 14.3,
      "error": 0.6,
      "type": "retro-[2+2] cycloaddition"
    }
  ]
}